Computed barriers and reaction energies (electronic energies, gas phase; relative to the pair in contact; products in contact; machine-learned potential)

reactant: C[S-:3].Fc1ccc(C[CH2:1][Cl:2])cc1
product: C[S:3][CH2:1]Cc1ccc(F)cc1.[Cl-:2]
bonds: broken C1–Cl2; formed C1–S3
barrier: 0.46 ± 0.04 eV
reaction energy: -1.23 ± 0.04 eV

reactant: C[S-:4].Fc1ccc([CH2:1][CH2:2][Cl:3])cc1
product: C[SH:4].Fc1ccc([CH:1]=[CH2:2])cc1.[Cl-:3]
bonds: broken C1–H5, C2–Cl3; formed H5–S4
barrier: 0.85 ± 0.04 eV
reaction energy: -0.37 ± 0.04 eV

reactant: C[S-:3].ClCCc1cc[c:1]([F:2])cc1
product: C[S:3][c:1]1ccc(CCCl)cc1.[F-:2]
bonds: broken C1–F2; formed C1–S3
barrier: 0.94 ± 0.04 eV
reaction energy: 0.51 ± 0.04 eV

reactant: C[S-:3].Fc1ccc([CH2:1][CH2:2]Cl)cc1
product: C[S:3][CH2:1]c1ccc(F)cc1.Cl[CH2-:2]
bonds: broken C1–C2; formed C1–S3
barrier: 3.82 ± 0.09 eV
reaction energy: 1.98 ± 0.04 eV

reactant: CC(Cl)Cc1c[cH:2]cc[cH:1]1.[CH2:3]=[NH2+:4]
product: C[C@H](Cl)CC1=C[C@@H:2]2C=C[C@H:1]1[CH2:3][NH2+:4]2
bonds: formed C1–C3, C2–N4
barrier: 1.00 ± 0.04 eV
reaction energy: 0.43 ± 0.04 eV

reactant: CC(Cl)C[c:1]1cc[cH:2]cc1.[CH2:3]=[NH2+:4]
product: C[C@H](Cl)C[C@@:1]12C=C[C@@H:2](C=C1)[CH2:3][NH2+:4]2
bonds: formed C1–N4, C2–C3
barrier: 1.02 ± 0.04 eV
reaction energy: 0.42 ± 0.04 eV

reactant: CC(Cl)Cc1c[cH:2]cc[cH:1]1.[NH2+]=[CH2:3]
product: C[C@H](Cl)CC1=C[C@@H:2]([CH:3]=[NH2+])C=C[CH2:1]1
bonds: broken C3–H4; formed C1–H4, C2–C3
barrier: 2.21 ± 0.04 eV
reaction energy: 0.54 ± 0.04 eV

reactant: CC(Cl)C[c:1]1cccc[cH:2]1.[NH2+]=[CH2:3]
product: C[C@H](Cl)C[C@:1]1([CH:3]=[NH2+])C=CC=C[CH2:2]1
bonds: broken C3–H4; formed C1–C3, C2–H4
barrier: 2.41 ± 0.04 eV
reaction energy: 0.51 ± 0.04 eV

reactant: CC(Cl)C[c:1]1cc[cH:2]cc1.[NH2+]=[CH2:3]
product: CC(Cl)C[C:1]1([CH:3]=[NH2+])C=C[CH2:2]C=C1
bonds: broken C3–H4; formed C1–C3, C2–H4
barrier: 2.68 ± 0.04 eV
reaction energy: 0.52 ± 0.04 eV

reactant: CC(Cl)C[c:1]1ccc[cH:2]c1.[CH2:3]=[NH2+:4]
product: C[C@H](Cl)C[C@:1]1([CH2:3][NH3+:4])C=CC=[C:2]=C1
bonds: broken C2–H5; formed C1–C3, H5–N4
barrier: 4.25 ± 0.04 eV
reaction energy: 2.87 ± 0.04 eV

reactant: N#C[CH:2]([CH3:1])[Cl:3].[Cl-:4]
product: N#C[CH:2]=[CH2:1].[Cl-:3].[ClH:4]
bonds: broken C1–H5, C2–Cl3; formed H5–Cl4
barrier: 1.29 ± 0.02 eV
reaction energy: -0.07 ± 0.02 eV

reactant: C[CH:1](Cl)C#[N:2].[Cl-]
product: C[C:1](Cl)=C=[NH:2].[Cl-]
bonds: broken C1–H3; formed N2–H3
barrier: 1.85 ± 0.02 eV
reaction energy: 1.08 ± 0.02 eV

reactant: C[CH:1](C#[N:3])[Cl:2].[Cl-:4]
product: C[CH:1]=C=[N:3][Cl:4].[Cl-:2]
bonds: broken C1–Cl2; formed N3–Cl4
barrier: 2.43 ± 0.02 eV
reaction energy: 2.19 ± 0.02 eV

reactant: C[CH:1](Cl)[C:2]#N.[Cl-:3]
product: C[CH:1](Cl)[Cl:3].N#[C-:2]
bonds: broken C1–C2; formed C1–Cl3
barrier: 2.48 ± 0.02 eV
reaction energy: 1.49 ± 0.02 eV

reactant: C[CH2:1][Cl:2].[OH-:3]
product: C[CH2:1][OH:3].[Cl-:2]
bonds: broken C1–Cl2; formed C1–O3
barrier: 0.23 ± 0.01 eV
reaction energy: -1.84 ± 0.01 eV

reactant: C[CH2:1]Cl.[OH-:2]
product: C[CH-:1]Cl.[OH2:2]
bonds: broken C1–H3; formed H3–O2
barrier: 0.34 ± 0.01 eV
reaction energy: 0.31 ± 0.01 eV